Calculated reaction path (electronic energies, gas phase; ±0.7 kcal/mol)

N[C@@]1(C#CCl)CN[C@@H]1CO → NC(=C=CCl)CN/C=C/O

Start (Å)
N 2.0 -0.5 0.3
C 0.6 -0.3 0.5
C -0.2 -1.5 0.3
C -0.8 -2.5 0.1
Cl -1.7 -3.8 -0.2
C 0.2 0.5 1.8
N -0.7 1.3 1.0
C -0.1 1.0 -0.2
C -1.0 0.7 -1.4
O -0.3 0.1 -2.5
H 2.2 -1.0 -0.5
H 2.5 0.3 0.3
H -0.2 -0.1 2.6
H 1.1 1.0 2.2
H -0.7 2.3 1.2
H 0.7 1.6 -0.6
H -1.9 0.1 -1.0
H -1.4 1.7 -1.8
H -0.3 -0.9 -2.2

Saddle point (Å), 41.9 kcal/mol above the start
N 2.1 -0.7 0.6
C 0.7 -0.5 0.7
C -0.2 -1.6 0.5
C -1.2 -1.8 -0.2
Cl -2.4 -2.9 -0.5
C 0.3 0.5 1.8
N -0.6 1.3 0.9
C -0.1 0.9 -0.3
C -1.0 0.6 -1.4
O -0.6 0.5 -2.7
H 2.3 -1.4 -0.2
H 2.6 0.1 0.4
H -0.1 0.1 2.7
H 1.2 1.1 2.0
H -0.7 2.3 1.1
H 0.9 1.3 -0.7
H -1.3 -0.7 -1.0
H -2.0 0.9 -1.3
H 0.3 0.2 -2.7

Product (Å), -10.8 kcal/mol from the start
N 1.8 -1.7 1.3
C 0.7 -1.0 0.9
C -0.3 -1.6 0.2
C -1.2 -2.1 -0.5
Cl -2.5 -3.0 0.3
C 0.6 0.4 1.4
N -0.5 1.2 0.8
C -0.2 1.7 -0.5
C -1.0 1.5 -1.6
O -0.8 1.9 -2.8
H 2.0 -2.6 0.9
H 2.7 -1.1 1.2
H 0.4 0.4 2.4
H 1.6 0.9 1.2
H -0.8 1.9 1.4
H 0.8 2.2 -0.7
H -1.3 -2.1 -1.6
H -1.9 0.9 -1.4
H -0.0 2.4 -2.9

Bond lengths, start to saddle to product (Å; atoms in order): C2–C8 1.57, 1.90, 3.14; C9–H17 1.09, 1.39, 3.59; C4–H17 3.01, 1.31, 1.08


Oc1cc(CF)ccn1 → O=c1cc(CF)cc[nH]1 (hydrogen shift)

Start (Å)
O -2.5 -1.7 0.4
C -1.3 -1.0 0.5
N -0.8 -0.9 1.7
C 0.4 -0.2 1.9
C 1.0 0.4 0.8
C 0.4 0.3 -0.5
C -0.8 -0.4 -0.6
C 1.0 1.0 -1.6
F 0.4 0.8 -2.8
H -2.7 -2.0 1.3
H 0.8 -0.1 2.9
H 1.9 1.0 0.9
H -1.3 -0.5 -1.6
H 2.1 0.6 -1.8
H 1.1 2.1 -1.5

Saddle point (Å), 37.8 kcal/mol above the start
O -2.5 -1.7 0.5
C -1.4 -1.0 0.4
N -0.9 -0.9 1.6
C 0.2 -0.2 1.8
C 0.9 0.4 0.8
C 0.3 0.3 -0.5
C -0.8 -0.4 -0.8
C 1.1 1.0 -1.6
F 0.4 0.8 -2.8
H -2.0 -1.6 1.8
H 0.6 -0.2 2.8
H 1.8 0.9 1.0
H -1.3 -0.5 -1.7
H 2.1 0.6 -1.7
H 1.1 2.1 -1.4

Product (Å), +0.4 kcal/mol from the start
O -2.6 -1.7 0.2
C -1.6 -1.1 0.3
N -0.9 -0.9 1.6
C 0.2 -0.3 1.8
C 0.9 0.4 0.8
C 0.3 0.3 -0.5
C -0.8 -0.4 -0.8
C 1.0 1.0 -1.6
F 0.4 0.8 -2.8
H -1.4 -1.4 2.3
H 0.6 -0.3 2.8
H 1.8 0.9 1.0
H -1.3 -0.5 -1.8
H 2.1 0.6 -1.7
H 1.1 2.1 -1.4

Bond lengths, start to saddle to product (Å; atoms in order): O1–H10 0.96, 1.37, 2.43; N3–H10 2.23, 1.29, 1.01


CS(=O)(=O)OCc1cccs1.[C-]#N → C#N.C=S(=O)([O-])OCc1cccs1 (hydrogen transfer between molecules)

Start (Å)
C -1.0 -0.6 -0.8
O 0.1 0.2 -0.3
S 1.0 0.8 -1.4
C 2.2 1.7 -0.4
O 1.7 -0.2 -2.1
O 0.2 1.8 -2.1
C -1.8 -1.1 0.3
C -1.8 -2.4 0.8
C -2.7 -2.5 1.9
C -3.3 -1.4 2.2
S -2.8 -0.1 1.2
H -1.5 -0.0 -1.5
H -0.5 -1.5 -1.3
H 2.9 2.2 -1.0
H 2.6 0.9 0.3
H 1.6 2.4 0.2
H -1.3 -3.2 0.4
H -2.9 -3.5 2.4
H -4.0 -1.2 3.0
C 4.7 3.4 -1.1
N 5.7 4.1 -0.8

Saddle point (Å), 10.2 kcal/mol above the start
C -0.9 -0.5 -0.7
O 0.1 0.2 -0.0
S 1.2 0.9 -1.1
C 2.3 1.7 -0.1
O 1.8 -0.2 -1.8
O 0.4 1.8 -1.9
C -1.8 -1.1 0.4
C -1.9 -2.4 0.8
C -2.8 -2.6 1.8
C -3.5 -1.4 2.1
S -2.9 -0.1 1.2
H -1.4 0.1 -1.4
H -0.5 -1.4 -1.3
H 3.3 2.4 -0.9
H 2.8 0.9 0.5
H 1.8 2.4 0.5
H -1.2 -3.2 0.4
H -3.0 -3.5 2.3
H -4.3 -1.2 2.9
C 4.3 3.1 -1.5
N 5.2 3.7 -1.9

Product (Å), +5.8 kcal/mol from the start
C -0.8 -0.6 -0.5
O 0.1 0.2 0.2
S 1.2 1.0 -0.9
C 2.3 1.8 0.1
O 1.8 -0.1 -1.6
O 0.4 1.9 -1.6
C -1.8 -1.1 0.5
C -1.9 -2.4 0.8
C -2.9 -2.6 1.8
C -3.6 -1.5 2.1
S -2.9 -0.1 1.3
H -1.3 0.1 -1.3
H -0.3 -1.4 -1.1
H 3.5 2.6 -1.4
H 2.9 1.1 0.7
H 1.9 2.6 0.6
H -1.3 -3.2 0.4
H -3.2 -3.6 2.2
H -4.4 -1.3 2.9
C 4.3 3.0 -2.1
N 5.0 3.5 -2.8

Bond lengths, start to saddle to product (Å; atoms in order): C4–H14 1.10, 1.46, 2.08; H14–C20 2.21, 1.36, 1.11